Computed reactant, transition state and product (electronic energies, gas phase; ±0.5 kcal/mol)

CCOCNOC → C=NOC.CCO (loss of ethanol)

Reactant (Å):
C -0.057 -0.836 -2.826
C 0.222 0.256 -1.813
O -0.753 0.286 -0.784
C -0.476 -0.582 0.288
N 0.488 -0.112 1.249
O 0.008 1.112 1.810
C -0.071 0.939 3.213
H 0.692 -0.818 -3.619
H -1.039 -0.691 -3.269
H -0.032 -1.822 -2.362
H 1.226 0.138 -1.389
H 0.189 1.235 -2.288
H -1.417 -0.732 0.809
H -0.097 -1.544 -0.071
H 1.342 0.158 0.771
H -0.458 1.875 3.607
H 0.912 0.734 3.639
H -0.749 0.123 3.469

Transition state (Å), 54.4 kcal/mol above it:
C -0.143 -0.512 -2.938
C 0.734 0.129 -1.886
O -0.044 0.501 -0.751
C -0.392 -0.769 0.405
N 0.269 -0.151 1.412
O -0.706 0.643 2.128
C -0.241 0.771 3.453
H 0.450 -0.780 -3.812
H -0.929 0.175 -3.245
H -0.609 -1.417 -2.554
H 1.532 -0.555 -1.576
H 1.200 1.036 -2.268
H -1.474 -0.823 0.425
H 0.145 -1.584 -0.068
H 0.542 0.619 0.320
H -0.968 1.392 3.970
H 0.739 1.251 3.480
H -0.172 -0.205 3.938

Product (Å), at 2.9 kcal/mol:
C -0.046 -0.100 -3.467
C 0.720 0.490 -2.310
O -0.223 0.824 -1.298
C -0.520 -1.229 1.005
N 0.042 -0.857 2.085
O -0.767 0.048 2.773
C -0.125 0.380 3.994
H 0.630 -0.373 -4.275
H -0.768 0.621 -3.846
H -0.584 -0.991 -3.148
H 1.450 -0.230 -1.928
H 1.264 1.382 -2.631
H -1.492 -0.864 0.694
H 0.033 -1.926 0.395
H 0.253 1.125 -0.523
H -0.809 1.041 4.516
H 0.820 0.891 3.809
H 0.055 -0.515 4.588

Changing bonds at start, saddle and product (Å; atoms numbered as listed): O3–C4 1.41, 1.75, 3.10; N5–H15 1.02, 1.36, 3.28; O3–H15 2.61, 1.23, 0.96